[1,5] hydrogen shift: 4 computed examples (electronic energies, gas phase; closed-shell steps only)

(barrier; eV)
C=Cc1ccc(O)s1>>C=C=C1C=CC(O)S1  4.20 ± 0.02
CO/C(N)=C(\C)C=C=CCl>>COC(=N)/C(C)=C\C=C\Cl  0.67 ± 0.03
Oc1ccc(Cl)s1>>O=C1C=CC(Cl)S1  4.30 ± 0.02
COC1=C(C)CC=C1>>COC1=CC=CC1C  1.33 ± 0.01